Calculated reactions (electronic energies, gas phase)

CC(=S)C1(Br)CCCOP1
→ Br.CC(=S)C1=POCCC1: barrier 41.4 ± 2.1 kcal/mol  (loss of hydrogen bromide)
→ CC(=S)C1CCCOP1Br: barrier 44.9 ± 0.7 kcal/mol
→ C[C@H]([S-])[C@@]1(Br)CCC[O+]=P1: barrier 46.5 ± 2.1 kcal/mol  ([1,3] hydrogen shift)
→ Br.CC(=S)C1=CCCOP1: barrier 49.8 ± 2.1 kcal/mol  (loss of hydrogen bromide)
→ C=CCOP/C(Br)=C(/C)S: barrier 56.9 ± 0.7 kcal/mol
→ CC(=S)[C@H]1POCC[C@H]1Br: barrier 61.4 ± 0.7 kcal/mol
→ C=C(S)C1(Br)CCCOP1: barrier 65.0 ± 0.7 kcal/mol  ([1,3] hydrogen shift)
→ C=CCC(Br)(PO)C(C)=S: barrier 79.0 ± 0.7 kcal/mol